Calculated relative energies of isomers, kcal/mol (gas phase, no zero-point energy; best shapes found; machine-learned potential, ±0.6 kcal/mol)

isomer,energy
C=CC(=S)C(P)=C=O,0.0
O=C=C(P)CC=C=S,13.6
C=CC(=S)OC#CP,39.2
C=CC(=S)O[C]C=P,67.1